Loss of ammonia, calculated barrier and reaction energy (electronic energies, gas phase; products apart; closed-shell steps only; machine-learned potential)

barrier, reaction energy in kcal/mol
CC(=O)NC(N)(O)Cc1cccs1>>CC(=O)NC(=O)Cc1cccs1.N  36.9 ± 0.9  +10.2 ± 0.9
CC(C)(C)C(N)(O)CN>>CC(C)(C)C(=O)CN.N  37.0 ± 0.6  +8.3 ± 0.6
CCCC(N)(O)S>>CCCC(=O)S.N  38.7 ± 0.5  +0.9 ± 0.5
CC(C)CC(N)(O)C(=O)O>>CC(C)CC(=O)C(=O)O.N  39.1 ± 0.7  +9.2 ± 0.7
Cc1ccc(C(N)(O)CS)cc1>>Cc1ccc(C(=O)CS)cc1.N  40.8 ± 0.8  +8.5 ± 0.8
CC#CC(C)(N)O>>CC#CC(C)=O.N  41.2 ± 0.5  +6.2 ± 0.5
N[C@@](O)(C[C@H]1CO1)c1cccs1>>N.O=C(CC1CO1)c1cccs1  41.6 ± 0.8  +5.6 ± 0.8
NC(O)COC(F)(F)F>>N.O=CCOC(F)(F)F  41.7 ± 0.6  +15.5 ± 0.6
C=CCC(N)(O)CCl>>C=CCC(=O)CCl.N  42.7 ± 0.6  +13.0 ± 0.6
C[C@@H]1CC[C@@](N)(O)[C@@H](N)C1>>C[C@@H]1CCC(=O)[C@@H](N)C1.N  43.2 ± 0.7  +12.3 ± 0.7
NC(N)(O)/C(Br)=C\F>>N.N=C(O)/C(Br)=C\F  53.3 ± 0.6  +7.2 ± 0.6
CC(N)(O)CN>>C=C(O)CN.N  76.8 ± 0.4  +19.9 ± 0.4
C[C@@](N)(O)[C@H]1CO1>>C=C(O)C1CO1.N  77.5 ± 0.5  +19.9 ± 0.5
CC(N)(O)C(F)(F)F>>C=C(O)C(F)(F)F.N  78.5 ± 0.6  +23.8 ± 0.6
CC(C)CC(N)(O)CN>>CC(C)C/C(O)=C\N.N  82.5 ± 0.6  +20.0 ± 0.6